Isomers, calculated energies in kJ/mol (gas phase, electronic energies; best shapes found)

| isomer | energy |
|---|---|
| C[C@@H]1CS[C@@]1(N)CO | 0 |
| CC(CS)C(=N)CO | 6 ± 2 |
| CC(CS)/C(N)=C\O | 21 ± 2 |

| isomer | energy |
|---|---|
| CCC(C=O)N(C)[SiH2]N | 0 |
| CCC(C(N)=O)N(C)[SiH3] | 28 ± 3 |
| CCC(C(=N)O)N(C)[SiH3] | 90 ± 3 |
| CC/C(=C(/N)O)N(C)[SiH3] | 121 ± 3 |

| isomer | energy |
|---|---|
| CN/C=[N+](\[O-])CCCC=S | 0 |
| CNC(CC/C=C/S)N=O | 42 ± 3 |
| CNC(CCCC=S)N=O | 46 ± 3 |
| CN/C(CCCC=[SH+])=N\[O-] | 169 ± 9 |

| isomer | energy |
|---|---|
| CCO[C@@H]1NCO[C@@]1(C)O | 0 |
| C=C(O)C(NCO)OCC | 72 ± 3 |
| CCO[C@@H]1N(CO)[C@@]1(C)O | 115 ± 3 |

| isomer | energy |
|---|---|
| CCC(C)(N)C(=O)Cl | 0 |
| CCC(N)CC(=O)Cl | 10 ± 2 |
| CC[C@@]1(N)C[C@]1(O)Cl | 125 ± 2 |

| isomer | energy |
|---|---|
| CCN1CC[C@@H](C)[C@@H](Cl)S1 | 0 |
| C/C=N/CC[C@@H](C)[C@H](S)Cl | 21 ± 3 |
| CC/N=C/C[C@@H](C)[C@H](S)Cl | 22 ± 3 |
| CC[N+]1([S-])CCC(C)C1Cl | 59 ± 3 |
| C=C[C@@H](C)[C@@H](Cl)SNCC | 77 ± 3 |